Calculated relative energies of isomers, kJ/mol (electronic energies, gas phase; best shapes found; machine-learned potential)

[NH2+]=C1CC(F)=C(Cl)[BH-]1O  0
NC1(O)BC(Cl)=C(F)C1  77 ± 3
C=C(F)/C(Cl)=[BH-]\C(N)=[OH+]  94 ± 3

C=C1OC12C(=N)C2=C=O  0
C=C1OC12NC2=C=C=O  31 ± 3
C=C([O-])C1=[NH+]C1=C=C=O  72 ± 9